Calculated reactions, lowest barriers found (gas phase, no zero-point energy; reactants and products apart)

reactant: CCC(CC)OC(=O)F
product: C/C=C/CC.O=C(O)F
barrier: 187 ± 3 kJ/mol
reaction energy: 76 ± 3 kJ/mol

reactant: CCC(CC)OC(=O)F
product: C/C=C\CC.O=C(O)F
barrier: 246 ± 3 kJ/mol
reaction energy: 81 ± 3 kJ/mol

reactant: CCC(CC)OC(=O)F
product: CCC(=O)CC.O=CF
barrier: 354 ± 3 kJ/mol
reaction energy: 79 ± 3 kJ/mol

reactant: CCC(CC)OC(=O)F
product: CC[C@@H]1CC[C@](O)(F)O1
barrier: 355 ± 3 kJ/mol
reaction energy: 11 ± 3 kJ/mol

reactant: CCC(CC)OC(=O)F
product: CCC(O)CCC(=O)F
barrier: 398 ± 3 kJ/mol
reaction energy: 15 ± 3 kJ/mol

reactant: CCC(CC)OC(=O)F
product: CCC(=O)F.CCC=O
barrier: 415 ± 3 kJ/mol
reaction energy: 73 ± 3 kJ/mol

reactant: C=C(C)C(F)F.CCO
product: CCOC(C)(C)C(F)F
barrier: 222 ± 3 kJ/mol
reaction energy: -69 ± 3 kJ/mol

reactant: C=C(C)C(F)F.CCO
product: CCC(C)(CO)C(F)F
barrier: 347 ± 3 kJ/mol
reaction energy: -96 ± 3 kJ/mol

reactant: C=C(C)C(F)F.CCO
product: CC(CCCO)C(F)F
barrier: 385 ± 3 kJ/mol
reaction energy: -94 ± 3 kJ/mol

reactant: C/C=C/S(C)(=O)=O.c1ccoc1
product: C[C@@H]1[C@@H](S(C)(=O)=O)[C@@H]2C=C[C@H]1O2
barrier: 84 ± 4 kJ/mol
reaction energy: -61 ± 4 kJ/mol

reactant: C=C1C(O)OC1(C)C
product: C=C(C=O)C(C)(C)O
barrier: 175 ± 1 kJ/mol
reaction energy: -64 ± 1 kJ/mol

reactant: C=C1C(O)OC1(C)C
product: C=C=C(C)C.O=CO
barrier: 231 ± 1 kJ/mol
reaction energy: 24 ± 1 kJ/mol

reactant: C=C1C(O)OC1(C)C
product: CC1(C)OC=C1CO
barrier: 288 ± 1 kJ/mol
reaction energy: 44 ± 1 kJ/mol

reactant: C=C1C(O)OC1(C)C
product: CC1(C)O[C@@H]2O[C@@]21C
barrier: 307 ± 1 kJ/mol
reaction energy: 59 ± 1 kJ/mol